Isomers, calculated energies in kJ/mol (gas phase, electronic energies; best shapes found; from a machine-learned potential)

| isomer | energy |
|---|---|
| C[C@@]12CCO[C@@H](CC1)O2 | 0 |
| CC1(CC=O)CCCO1 | 35 ± 2 |
| C=C[C@]1(C)CC[C@H](O)O1 | 43 ± 2 |
| CC1=CCOC(O)CC1 | 50 ± 2 |
| C=C1CCOC(O)CC1 | 53 ± 2 |
| CC1=CCC(O)OCC1 | 53 ± 2 |
| CC1(CCO)CC=CO1 | 63 ± 2 |

---

| isomer | energy |
|---|---|
| C/C=C(\C)C(O)CCl | 0 |
| CC[C@@]1(C)O[C@@H]1CCl | 37 ± 2 |
| CC[C@@]1(C)O[C@H]1CCl | 42 ± 2 |

---

| isomer | energy |
|---|---|
| CNC(N)=O | 0 |
| CNC(=N)O | 61 ± 2 |
| CN/C=N/O | 247 ± 2 |
| CN/C=[NH+]/[O-] | 322 ± 1 |
| CNC1NO1 | 323 ± 1 |
| C/[NH+]=C/O[NH-] | 401 ± 2 |

---

| isomer | energy |
|---|---|
| CCC(=S)CC(C)(C)NCBr | 0 |
| C/C=C(\S)CC(C)(C)NCBr | 14 ± 3 |
| CCC(=S)CC(C)(C)[NH2+][CH-]Br | 232 ± 3 |

---

| isomer | energy |
|---|---|
| CC1C/C1=C/C(=O)O | 0 |
| CCCC1=CC(=O)O1 | 18 ± 1 |
| C[C@@H]1C[C@@]1(O)C=C=O | 67 ± 1 |
| C[C@@H]1C[C@@]12C=C(O)O2 | 150 ± 1 |

---

| isomer | energy |
|---|---|
| CC(F)C(=O)SC=O | 0 |
| O=C1SCOC1CF | 19 ± 2 |
| CSC(=O)C(F)C=O | 29 ± 2 |
| O=C1SCOCC1F | 44 ± 2 |
| C=C(F)C(=O)SCO | 48 ± 2 |
| O=CC(F)COC=S | 86 ± 2 |
| O=C=C(F)COCS | 198 ± 2 |

---

| isomer | energy |
|---|---|
| N=CC(=O)ON/C(CF)=N\O | 0 |
| NCC(=O)O/N=C(/CF)N=O | 64 ± 3 |
| NCC(=O)ON/C(=C/F)N=O | 87 ± 9 |

---

| isomer | energy |
|---|---|
| C=C1CN=CC1(F)CN | 0 |
| C[C@@]12CN=C[C@]1(F)CN2 | 19 ± 3 |
| C=C(F)/C=N\CC(C)=N | 45 ± 3 |
| C/N=C\C1(F)CN=C1C | 100 ± 3 |

---

| isomer | energy |
|---|---|
| C=NCSCl | 0 |
| C=NSCCl | 6 ± 1 |
| [CH2-]/[S+]=N\CCl | 82 ± 2 |

---

| isomer | energy |
|---|---|
| ClC1COCSC1 | 0 |
| ClCC1COCS1 | 7 ± 2 |
| ClCC1CSCO1 | 9 ± 2 |
| CSCC(Cl)C=O | 17 ± 2 |
| C=C(Cl)CSCO | 57 ± 2 |
| COCC(Cl)C=S | 97 ± 2 |